Loss of methanol, calculated (gas phase, no zero-point energy; products apart; closed-shell steps only; ±3 kJ/mol)

(reaction energy, barrier; kJ/mol)
- C=C(C)C(C)(OC)N(C)OC → C=NC(C)(OC)C(=C)C.CO: -70, 248
- C=C=NC(Cl)(NC)OC → C#C/N=C(\Cl)NC.CO: 85, 264
- C=C(C=S)C(C)OC → C=CC(=C)C=S.CO: 79, 314
- CC(C)=NCCO → C=NC(=C)C.CO: 129, 359
- CO[C@@]1(O)[C@H](C)CO[C@H]1C → CO.C[C@@H]1CO[C@@H](C)C1=O: 33, 181
- CO[C@@]1(O)OCCC[C@@]1(C)Cl → CC1(Cl)CCCOC1=O.CO: 38, 189
- COC1(C)CCCSC1 → C=C1CCCSC1.CO: 77, 305
- COC1(C)CCCSC1 → CC1=CCCSC1.CO: 72, 300
- CON(C)[C@@]1(C)CPC[C@@H]1C → C=N[C@@]1(C)CPC[C@@H]1C.CO: -66, 240
- COCP/C=C/O → C=P/C=C/O.CO: 43, 226